Easiest computed reactions found for FC(F)c1ccccc1, by partner (electronic energies, gas phase; relative to the pair in contact; products in contact; closed-shell steps only; ±0.03 eV)

| partner | products | barrier (eV) | reaction energy (eV) |
|---|---|---|---|
| hydronium | F.F[CH+]c1ccccc1.O | 0.11 | -0.22 |
| hydroxide | FC(F)c1[c-]cccc1.O | 0.34 | +0.27 |
| methoxide | CO.F[C-](F)c1ccccc1 | 0.41 | +0.34 |
| ammonium | F.F[CH+]c1ccccc1.N | 0.85 | +0.82 |
| methoxymethyl cation | COCF.F[CH+]c1ccccc1 | 0.49 | +0.15 |
| chloride | FC(Cl)c1ccccc1.[F-] | 1.86 | +1.21 |
| dihydrogen phosphate | O=P([O-])(O)OC1CC=CC=C1C(F)F | 2.69 | +1.13 |